Computed reactant, transition state and product (gas phase, electronic energies; from a machine-learned potential, ±0.6 kcal/mol)

C=C=C1CCOC(=S)C1=O → C=C1OC2=C1CCOC2=S (ring closure (ring of 4))

Start (Å)
C -2.50 -1.83 -0.04
C -1.47 -1.03 -0.04
C -0.44 -0.21 -0.02
C 0.40 0.14 -1.22
C 1.79 0.48 -0.73
O 1.75 1.63 0.13
C 0.88 1.62 1.16
S 0.77 2.87 2.18
C -0.04 0.41 1.28
O -0.41 0.02 2.36
H -3.49 -1.44 -0.22
H -2.38 -2.88 0.14
H -0.01 1.01 -1.75
H 0.44 -0.69 -1.92
H 2.46 0.76 -1.53
H 2.23 -0.36 -0.18

Saddle point (Å), 40.5 kcal/mol above the start
C -2.57 -1.57 0.35
C -1.41 -0.98 0.29
C -0.32 -0.24 -0.15
C 0.45 0.03 -1.39
C 1.78 0.60 -0.90
O 1.63 1.67 0.07
C 0.91 1.44 1.19
S 0.98 2.44 2.47
C 0.01 0.29 1.08
O -0.67 -0.30 2.00
H -3.27 -1.45 -0.48
H -2.85 -2.17 1.20
H -0.06 0.75 -2.04
H 0.65 -0.87 -1.98
H 2.36 1.05 -1.70
H 2.36 -0.19 -0.43

Product (Å), 13.8 kcal/mol from the start
C -2.42 -1.71 0.46
C -1.39 -0.89 0.60
C -0.32 -0.23 -0.15
C 0.36 0.12 -1.42
C 1.71 0.69 -0.97
O 1.63 1.69 0.08
C 0.96 1.40 1.23
S 1.15 2.26 2.58
C 0.02 0.34 1.02
O -0.96 -0.27 1.82
H -2.66 -2.11 -0.51
H -3.02 -1.97 1.32
H -0.21 0.84 -2.00
H 0.56 -0.74 -2.06
H 2.22 1.21 -1.78
H 2.34 -0.12 -0.61

Bond lengths, start to saddle to product (Å; atoms in order): C2–O10 2.82, 1.98, 1.44


CC(F)(Cl)CN → C=C(F)CN.Cl (loss of hydrogen chloride)

Start (Å)
C 0.02 0.95 1.28
C -0.06 0.82 -0.22
F 0.68 1.82 -0.79
Cl -1.75 1.05 -0.76
C 0.46 -0.49 -0.78
N -0.30 -1.61 -0.25
H -0.55 0.15 1.74
H -0.38 1.91 1.58
H 1.06 0.87 1.58
H 1.49 -0.58 -0.46
H 0.44 -0.40 -1.87
H 0.17 -2.48 -0.47
H -1.21 -1.65 -0.67

Saddle point (Å), 50.8 kcal/mol above the start
C -0.06 0.90 1.29
C 0.31 0.87 -0.06
F 0.40 1.98 -0.70
Cl -2.42 0.25 -0.46
C 0.66 -0.33 -0.86
N 0.22 -1.53 -0.20
H -1.19 0.69 0.99
H 0.01 1.86 1.77
H 0.25 0.02 1.84
H 1.76 -0.30 -0.90
H 0.30 -0.16 -1.88
H 0.62 -2.34 -0.65
H -0.79 -1.57 -0.28

Product (Å), 19.0 kcal/mol from the start
C 0.16 0.98 1.31
C 0.54 0.93 0.04
F 0.76 2.06 -0.65
Cl -2.93 -0.04 -0.22
C 0.76 -0.28 -0.82
N 0.38 -1.50 -0.13
H -1.91 0.55 0.31
H 0.04 1.93 1.81
H 0.02 0.06 1.84
H 1.83 -0.32 -1.06
H 0.24 -0.10 -1.77
H 0.80 -2.30 -0.58
H -0.62 -1.63 -0.18

Changing bonds at start, saddle and product (Å; atoms numbered as listed): C1–H7 1.09, 1.18, 2.34; C2–Cl4 1.80, 2.82, 3.61; Cl4–H7 2.92, 1.95, 1.29